Calculated start, saddle point and product (electronic energies, gas phase; ±0.6 kcal/mol)

C=C(C)C/N=C(\C)CC → C=C=C.C=NC(C)CC

Reactant (Å):
C -0.1 0.0 -3.6
C -0.2 0.4 -2.4
C -1.5 1.1 -1.9
C 0.8 0.1 -1.3
N 0.3 -0.7 -0.3
C 0.1 -0.3 0.9
C 0.4 1.1 1.4
C -0.4 -1.3 1.9
C 0.6 -1.5 3.1
H 0.8 -0.5 -3.9
H -0.8 0.2 -4.4
H -2.2 1.3 -2.7
H -1.9 0.6 -1.1
H -1.2 2.1 -1.5
H 1.2 1.1 -0.9
H 1.7 -0.4 -1.8
H 1.4 1.3 1.6
H 0.0 1.9 0.6
H -0.2 1.3 2.3
H -1.4 -0.9 2.3
H -0.6 -2.2 1.4
H 0.1 -2.2 3.8
H 1.5 -1.9 2.7
H 0.8 -0.5 3.6

Transition state (Å), 72.7 kcal/mol above it:
C 0.1 0.2 -3.6
C -0.3 0.4 -2.3
C -1.4 0.8 -1.6
C 1.2 0.0 -1.2
N 0.7 -0.7 -0.2
C -0.1 -0.1 0.7
C 0.3 1.3 1.2
C -0.7 -1.0 1.7
C 0.3 -1.5 2.7
H 1.0 -0.2 -3.8
H -0.6 0.5 -4.4
H -2.3 0.2 -1.6
H -1.0 0.2 -0.1
H -1.5 1.9 -1.2
H 1.5 1.1 -1.0
H 1.9 -0.5 -1.9
H 1.2 1.2 1.8
H 0.4 2.0 0.5
H -0.5 1.6 1.9
H -1.6 -0.6 2.2
H -1.1 -1.9 1.2
H -0.2 -2.2 3.4
H 1.1 -1.9 2.3
H 0.6 -0.6 3.3

Product (Å), at +39.6 kcal/mol:
C -1.0 0.5 -3.0
C -1.8 1.2 -2.3
C -2.6 1.9 -1.6
C 2.1 -0.3 -0.8
N 1.0 -1.0 -0.5
C 0.0 -0.4 0.4
C 0.2 1.0 0.9
C -0.2 -1.4 1.5
C 1.0 -1.5 2.4
H -0.5 -0.4 -2.6
H -0.8 0.7 -4.1
H -3.7 1.7 -1.6
H -0.9 -0.4 -0.2
H -2.2 2.7 -1.0
H 2.3 0.7 -0.4
H 2.8 -0.8 -1.5
H 1.2 1.1 1.4
H 0.3 1.7 0.0
H -0.6 1.3 1.5
H -1.0 -1.1 2.1
H -0.4 -2.4 1.1
H 0.8 -2.3 3.2
H 1.9 -1.9 1.9
H 1.3 -0.6 2.9

Changing bonds at start, saddle and product (Å; atoms numbered as listed): C2–C4 1.51, 1.98, 4.41; C3–H13 1.09, 1.64, 3.20; C6–H13 2.98, 1.20, 1.09


CB1OC(=O)C(C)O1 → C=CC(=O)OB(C)O

Reactant (Å):
C 2.6 -0.1 -0.6
B 1.1 0.2 -0.3
O 0.3 0.9 -1.3
C -1.0 1.0 -0.7
O -1.9 1.5 -1.3
C -1.0 0.3 0.6
C -1.9 -0.8 0.7
O 0.4 -0.1 0.8
H 3.0 -0.6 0.3
H 2.7 -0.7 -1.5
H 3.1 0.8 -0.8
H -1.2 1.1 1.4
H -1.9 -1.3 1.7
H -1.7 -1.6 -0.0
H -2.9 -0.5 0.6

Transition state (Å), 76.8 kcal/mol above it:
C 2.5 -0.3 -0.4
B 1.1 0.1 -0.1
O 0.3 0.7 -1.2
C -0.9 1.0 -0.9
O -1.6 1.6 -1.7
C -1.5 0.6 0.4
C -2.1 -0.6 0.6
O 0.4 -0.1 1.1
H 3.0 -0.9 0.4
H 2.6 -0.9 -1.3
H 3.1 0.5 -0.6
H -1.5 1.4 1.2
H -0.8 -0.7 1.0
H -2.2 -1.3 -0.2
H -2.7 -0.8 1.5

Product (Å), at +7.8 kcal/mol:
C 2.3 -1.0 -0.4
B 1.4 0.2 0.0
O 0.0 0.0 -0.0
C -0.9 0.9 0.4
O -0.6 2.0 0.8
C -2.3 0.5 0.2
C -2.6 -0.7 -0.3
O 2.0 1.4 0.4
H 2.3 -1.8 0.4
H 1.9 -1.5 -1.3
H 3.3 -0.8 -0.6
H -3.0 1.2 0.5
H 1.3 2.0 0.7
H -1.8 -1.4 -0.7
H -3.6 -1.0 -0.5

Changing bonds at start, saddle and product (Å; atoms numbered as listed): C6–O8 1.43, 2.09, 4.34; C7–H13 1.09, 1.32, 4.82; O8–H13 2.71, 1.40, 0.97


CCC1CNCSN1 → C=NCC(CC)NS

Reactant (Å):
C 0.7 0.1 2.6
C 1.0 -0.5 1.3
C -0.1 -0.2 0.2
C 0.1 -1.0 -1.1
N -0.2 -0.3 -2.3
C -1.4 0.4 -2.2
S -1.4 1.8 -0.9
N 0.0 1.2 -0.2
H 1.4 -0.2 3.4
H 0.8 1.2 2.6
H -0.3 -0.2 3.0
H 1.0 -1.6 1.4
H 1.9 -0.3 0.9
H -1.1 -0.4 0.6
H 1.2 -1.3 -1.1
H -0.5 -1.9 -1.0
H 0.5 0.4 -2.5
H -1.7 0.9 -3.2
H -2.2 -0.3 -2.0
H 0.1 1.8 0.7

Transition state (Å), 40.4 kcal/mol above it:
C 0.4 0.1 2.6
C 0.9 -0.5 1.3
C 0.1 0.0 0.1
C 0.4 -0.8 -1.2
N -0.5 -0.4 -2.3
C -1.8 -0.3 -2.1
S -0.4 2.3 -1.3
N 0.4 1.4 -0.1
H 1.0 -0.4 3.4
H 0.6 1.1 2.7
H -0.6 -0.1 2.8
H 0.7 -1.6 1.3
H 1.9 -0.3 1.1
H -1.0 -0.1 0.3
H 1.4 -0.7 -1.5
H 0.2 -1.8 -0.9
H -0.1 0.4 -2.8
H -2.4 0.3 -2.8
H -2.3 -0.9 -1.3
H 0.6 1.9 0.7

Product (Å), at +9.5 kcal/mol:
C 0.3 0.4 2.7
C 0.6 -0.4 1.5
C -0.0 0.1 0.2
C 0.2 -0.9 -0.9
N -0.4 -0.4 -2.2
C -1.3 -1.1 -2.7
S -0.3 2.6 -0.9
N 0.6 1.4 -0.1
H 0.8 0.0 3.6
H 0.6 1.5 2.6
H -0.8 0.4 2.9
H 0.3 -1.4 1.7
H 1.7 -0.5 1.4
H -1.1 0.3 0.4
H 1.2 -1.0 -1.1
H -0.3 -1.8 -0.6
H -0.5 2.0 -2.1
H -1.7 -0.8 -3.6
H -1.6 -2.1 -2.3
H 1.5 1.4 -0.5

Bond lengths, start to saddle to product (Å; atoms in order): N5–H17 1.01, 1.02, 2.40; C6–S7 1.86, 3.05, 4.25; S7–H17 2.87, 2.46, 1.35